Computed reactions, easiest found (gas phase, no zero-point energy; products apart)

# C=C(CO/C=C\O)c1cccs1
- C=C(CC(O)C=O)c1cccs1: activation energy 29.4 ± 0.8 kcal/mol, energy change -18.8 ± 0.8 kcal/mol

# C=CCO/C=C\C
- C=CCC(C)C=O: activation energy 29.9 ± 0.3 kcal/mol, energy change -18.2 ± 0.3 kcal/mol
- C=CC.CC=C=O: activation energy 51.2 ± 0.3 kcal/mol, energy change +4.6 ± 0.3 kcal/mol
- CC1CC=COC1: activation energy 71.0 ± 0.3 kcal/mol, energy change -24.5 ± 0.3 kcal/mol
- CCC1C=CCO1: activation energy 89.2 ± 0.3 kcal/mol, energy change -18.2 ± 0.3 kcal/mol

# C=CCO/C=C/c1ccc(C(F)(F)F)cc1
- C=CCC(C=O)c1ccc(C(F)(F)F)cc1: activation energy 30.7 ± 1.1 kcal/mol, energy change -14.6 ± 1.1 kcal/mol

# C=COCC(=C)Cl
- C=C(Cl)CCC=O: activation energy 31.8 ± 0.5 kcal/mol, energy change -18.4 ± 0.5 kcal/mol
- C=C(C)Cl.C=C=O: activation energy 53.2 ± 0.5 kcal/mol, energy change +2.3 ± 0.5 kcal/mol
- ClC1=COCCC1: activation energy 71.5 ± 0.5 kcal/mol, energy change -21.3 ± 0.5 kcal/mol
- C#CCOC=C.Cl: activation energy 76.0 ± 0.5 kcal/mol, energy change +33.5 ± 0.5 kcal/mol
- C=C=COC=C.Cl: activation energy 77.5 ± 0.5 kcal/mol, energy change +32.8 ± 0.5 kcal/mol

# C=CCO/C=C/N
- C=CCC(N)C=O: activation energy 26.8 ± 0.5 kcal/mol, energy change -19.3 ± 0.5 kcal/mol
- C=C=C.NCC=O: activation energy 57.0 ± 0.5 kcal/mol, energy change +16.4 ± 0.5 kcal/mol
- C=CCOCC=N: activation energy 66.2 ± 0.5 kcal/mol, energy change -1.7 ± 0.5 kcal/mol

# C=C(S)CO/C=C/[Si](C)(C)C
- C=C1COC(C[Si](C)(C)C)S1: activation energy 39.5 ± 0.8 kcal/mol, energy change -17.2 ± 0.8 kcal/mol
- C=C(C)S.C[Si](C)(C)C=C=O: activation energy 50.6 ± 0.8 kcal/mol, energy change -3.5 ± 0.8 kcal/mol
- CC(=S)CO/C=C/[Si](C)(C)C: activation energy 55.9 ± 0.8 kcal/mol, energy change -4.7 ± 0.8 kcal/mol